Loss of hydrogen: 12 computed examples (electronic energies, gas phase; products apart; closed-shell steps only; machine-learned potential)

(barrier, reaction energy; kcal/mol)
C[SiH2]C(Cl)N(C)S → C/[N+]([S-])=C/[SiH](C)Cl.[H][H]: 34.4 ± 0.5, -4.5 ± 0.5
COC/C(C)=C\NO → CO/C=C(C)/C=N/O.[H][H]: 53.0 ± 0.6, 18.3 ± 0.6
CC1=C(C)C1O → C=C1C(=C)C1O.[H][H]: 72.8 ± 0.2, 43.7 ± 0.2
CC1=C(NS)C1 → CC1=CC/1=N/S.[H][H]: 74.9 ± 0.4, 28.6 ± 0.4
CC1=C(NS)C1 → C=C1C/C1=N/S.[H][H]: 74.9 ± 0.5, 29.4 ± 0.4
CC/C(C)=C(/Cl)[SiH2]C → CC1=C(Cl)[SiH](C)CC1.[H][H]: 75.4 ± 0.6, 9.8 ± 0.6
NC1=CC1O → NC1=CC1=O.[H][H]: 75.7 ± 0.3, 13.7 ± 0.4
C=NC[C@@H]1N[C@H]1CC → C#[N+][CH-][C@@H]1N[C@H]1CC.[H][H]: 77.9 ± 0.6, 61.6 ± 0.6
CC1=C(C)C1O → C=C1C(C)=C1O.[H][H]: 83.3 ± 0.2, 40.9 ± 0.2
CC1=C(F)NCO1 → C=C1OCN=C1F.[H][H]: 86.9 ± 0.5, 16.1 ± 0.5
C[Si](C)(C)C#CCO → C[Si](C)(C)C#CC=O.[H][H]: 97.0 ± 0.6, 26.0 ± 0.6
CCC(O)N=O → CCC(=O)N=O.[H][H]: 97.2 ± 0.4, 29.2 ± 2.0